Calculated reactions (electronic energies, gas phase; from a machine-learned potential, ±0.03 eV)

Start: C=CC(N/C=C\N)C(=O)OC
→ COC(=O)/C=C/CC(N)C=N: barrier 1.43 eV
→ C=C=CC(=O)OC.N=CCN: barrier 2.46 eV
→ C/C=C/C(=O)OC.N=C=CN: barrier 2.65 eV

Start: C=CC(S)N/C=C/C(F)F
→ C=CC([S-])/[NH+]=C\CC(F)F: barrier 1.11 eV
→ N=CC(C/C=C/S)C(F)F: barrier 1.53 eV
→ C=CC=S.N/C=C/C(F)F: barrier 1.62 eV
→ C=CC([S-])/[NH+]=C/CC(F)F: barrier 1.66 eV
→ C=C/C=N\C=C\C(F)F.S: barrier 1.75 eV
→ C/C=C/S.N=C=CC(F)F: barrier 2.67 eV
→ C/C=C\S.N=C=CC(F)F: barrier 2.87 eV
→ C[C@H]1[C@@H](S)N=C[C@H]1C(F)F: barrier 3.20 eV

Start: N=C(O)C(O)SC=O
→ NC(=O)C(O)SC=O: barrier 1.88 eV
→ OC1=N[C@H](O)S[C@H]1O: barrier 2.39 eV
→ N=C(O)C=O.O=CS: barrier 2.49 eV
→ N=C1O[C@H](O)S[C@@H]1O: barrier 2.50 eV
→ N=C(OC=O)C(O)S: barrier 2.81 eV
→ O/C=C(\O)NOC=S: barrier 2.84 eV
→ N#CC(O)SC=O.O: barrier 3.17 eV
→ N=C=O.O=CSCO: barrier 3.97 eV